[1,3] hydrogen shift: 10 computed examples (gas phase, no zero-point energy; closed-shell steps only)

(barrier, reaction energy; eV)
C/N=C(/F)[BH2-]C1(C)N[NH+]=C1O | C/N=C(/F)B[C@]1(C)NN[C@H]1O | 0.80 ± 0.03 | -0.09 ± 0.03
CC1NC(=O)NCO1 | CC1N=C(O)NCO1 | 1.96 ± 0.02 | +0.48 ± 0.02
C[C@]1(C(N)=O)C(=C=N)C[C@H]1N | C[C@]1(C(=N)O)C(=C=N)C[C@H]1N | 2.14 ± 0.03 | +0.63 ± 0.03
COC1=COC(F)=C=CN1 | C[OH+]C1=COC(F)=C=C[N-]1 | 2.43 ± 0.03 | +2.28 ± 0.03
CCC(C)OCC(C)=O | CCC(C)O/C=C(\C)O | 2.99 ± 0.02 | +0.45 ± 0.02
C=C(CC)C(C)/C(C)=C/NC | C=C(CC)[C@H](C)[C@H](C)/C=N/C | 3.04 ± 0.03 | -0.13 ± 0.03
NC1C=CNC=C1 | [NH3+]C1[C-]=CNC=C1 | 3.07 ± 0.02 | +2.92 ± 0.02
CCC1=COCC1C(=O)Cl | CCC1=COC/C1=C(/O)Cl | 3.29 ± 0.03 | +0.61 ± 0.03
C=C(N)P1CON(C)C1 | [CH-]=C([NH3+])P1CON(C)C1 | 3.30 ± 0.03 | +3.01 ± 0.03
SCC1C=NO1 | [SH+]=CC1C[N-]O1 | 3.30 ± 0.09 | +2.18 ± 0.09